Calculated reactions, lowest barriers found (gas phase, no zero-point energy; products apart; ±3 kJ/mol)

reaction, reaction energy, barrier (kJ/mol)
CNC(C)(N)C=C(C)C>>CC(=N)C=C(C)C.CN  +45  226
CNC(C)(N)C=C(C)C>>C/N=C(/C)C=C(C)C.N  +27  242
CNC(C)(N)C=C(C)C>>C/N=C(\C)C=C(C)C.N  +32  248
CNC(C)(N)C=C(C)C>>C[NH2+]C(C)(N)[C-]=C(C)C  +274  281
CNC(C)(N)C=C(C)C>>CNC(C)=C=C(C)C.N  +96  297
CNC(C)(N)C=C(C)C>>CC(C)[C@@H]1N(C)[C@]1(C)N  +29  327
CNC(C)(N)C=C(C)C>>C.CNC(=N)C=C(C)C  +2  327